Isomers, calculated energies in kcal/mol (gas phase, electronic energies; best shapes found; machine-learned potential, ±0.7 kcal/mol)

O=[N+]([O-])Nc1ccco1 < [O-]/[N+](O)=N\c1ccco1 < N=[N+]([O-])Oc1ccco1
0, 5, 12

COC(=O)Cc1cccc(F)c1 ≈ COC(=O)Cc1ccc(F)cc1 < CO/C(O)=C/c1ccc(F)cc1 < COC(=O)CC1=CCC(F)=C=C1
0, 0, 24, 75

CP(C)(=O)CC(=O)OCCl < CP(C)(O)=CC(=O)OCCl < CP(C)(=O)/C=C(\O)OCCl < C=P(C)(C)OC(=O)OCCl < C=P(C)(O)CC(=O)OCCl < C=P1(C)CC(O)(OCCl)O1
0, 15, 26, 36, 39, 57

C[C@H]1C[C@H]2CN1CO2 < C[C@H]1[C@H]2CCN1CO2 ≈ C[C@H]1C[C@@H]2CN1CO2 < CC1C=CCN1CO < C/C=C\C1CN1CO < C[C@]12C[C@H]1CN2CO
0, 1, 1, 4, 27, 34